Lowest calculated barriers found (electronic energies, gas phase; relative to separate molecules; products apart, ions in contact; closed-shell steps only; machine-learned potential)

C[C@H]1[C@@H](F)[C@@H]1[C@@H](O)S
* C[C@H]1[C@@H](F)[C@@H]1C=S.O, activation energy 1.86 ± 0.02 eV; energy change 0.50 ± 0.02 eV  (loss of water)
* C[C@H]1[C@@H](F)[C@@H]1C=O.S, activation energy 1.91 ± 0.02 eV; energy change 0.42 ± 0.03 eV  (loss of hydrogen sulfide)
* C/C=C\F.OC1CS1, activation energy 2.88 ± 0.02 eV; energy change 0.66 ± 0.02 eV
* C[C@@H]1/C(=C/O)[C@@H]1F.S, activation energy 3.02 ± 0.03 eV; energy change 1.32 ± 0.02 eV  (loss of hydrogen sulfide)
* CC(/C=C(/O)S)CF, activation energy 3.03 ± 0.03 eV; energy change -0.43 ± 0.02 eV
* C[C@@H]1/C(=C\S)[C@@H]1F.O, activation energy 3.34 ± 0.02 eV; energy change 1.06 ± 0.02 eV  (loss of water)
* C[C@H]1C=C1[C@@H](O)S.F, activation energy 3.56 ± 0.02 eV; energy change 1.62 ± 0.02 eV  (loss of hydrogen fluoride)
* C[C@@H]1C[C@@H]1F.OC=S, activation energy 4.18 ± 0.09 eV; energy change 0.53 ± 0.02 eV

* * *

CC#COC(C)(C)C=N
* CC(=C=O)NC=C(C)C, activation energy 1.14 ± 0.03 eV; energy change -0.98 ± 0.03 eV  ([3,3] sigmatropic shift)
* C=C(C)C=N.CC=C=O, activation energy 1.55 ± 0.03 eV; energy change -0.59 ± 0.03 eV
* CC(=C=O)C1NC1(C)C, activation energy 2.17 ± 0.03 eV; energy change -0.93 ± 0.03 eV

* * *

N#CP1CCC(=S)C1
* C=C1CCP=C=NS1, activation energy 2.22 ± 0.02 eV; energy change 1.98 ± 0.03 eV  ([3,3] sigmatropic shift)
* N#CP1C=C(S)CC1, activation energy 2.49 ± 0.02 eV; energy change 0.00 ± 0.02 eV  ([1,3] hydrogen shift)
* S=C1CP2#CNC1C2, activation energy 3.08 ± 0.03 eV; energy change 1.95 ± 0.02 eV
* N#C[P+]1=CCC([S-])C1, activation energy 3.11 ± 0.02 eV; energy change 2.35 ± 0.09 eV  (hydrogen shift)
* C#N.S=C1C=PCC1, activation energy 3.46 ± 0.02 eV; energy change 1.11 ± 0.02 eV  (loss of hydrogen cyanide)

* * *

C=C(C)BC(N)=C(C)C
* CC1=[BH-]C(=[NH2+])C(C)(C)C1, activation energy 1.22 ± 0.03 eV; energy change -0.45 ± 0.03 eV  (ring closure (ring of 5))
* C=C(C)C(=[NH2+])[BH-]=C(C)C, activation energy 2.32 ± 0.03 eV; energy change 0.63 ± 0.03 eV  ([1,6] hydrogen shift)

* * *

CC(=S)N1PCOC1=O
* C=C([S-])[N+]1=C(O)OCP1, activation energy 1.71 ± 0.03 eV; energy change 1.64 ± 0.03 eV  ([1,5] hydrogen shift)
* CC1=NP(COC=O)S1, activation energy 2.68 ± 0.03 eV; energy change 0.36 ± 0.03 eV
* C=C(S)N1PCOC1=O, activation energy 2.77 ± 0.03 eV; energy change 0.61 ± 0.03 eV  ([1,3] hydrogen shift)
* C=PN(C(=O)O)C(C)=S, activation energy 3.11 ± 0.03 eV; energy change 0.32 ± 0.03 eV
* CC(=S)N1[P-]C[OH+]C1=O, activation energy 3.23 ± 0.03 eV; energy change 3.06 ± 0.03 eV  (hydrogen shift)
* CC(=S)/N=P/COC=O, activation energy 3.73 ± 0.03 eV; energy change 1.25 ± 0.03 eV

* * *

C[BH2-][O+]1CC1CN
* CBOCCCN, activation energy 1.62 ± 0.02 eV; energy change -2.66 ± 0.02 eV
* CBOC(C)CN, activation energy 1.90 ± 0.02 eV; energy change -2.79 ± 0.02 eV

* * *

CC1(C#N)C=[BH-]C=[O+]1
* C/C(C#N)=C/BC=O, activation energy 0.86 ± 0.02 eV; energy change -0.32 ± 0.02 eV  (ring opening)
* C/C(C#N)=C\BC=O, activation energy 0.86 ± 0.02 eV; energy change -0.24 ± 0.03 eV  (ring opening)

* * *

CCC(O)CNN
* CCC(O)C=N.N, activation energy 3.03 ± 0.02 eV; energy change -0.64 ± 0.02 eV  (loss of ammonia)
* CC/C=C/NN.O, activation energy 3.10 ± 0.02 eV; energy change 0.41 ± 0.02 eV  (loss of water)
* C/C=C/CNN.O, activation energy 3.22 ± 0.02 eV; energy change 0.62 ± 0.02 eV  (loss of water)
* CC[C-](O)C[NH2+]N, activation energy 3.27 ± 0.02 eV; energy change 2.96 ± 0.02 eV  ([1,3] hydrogen shift)
* CC.NNCC=O, activation energy 3.88 ± 0.02 eV; energy change 0.58 ± 0.02 eV  (loss of ethane)
* CCC=O.CNN, activation energy 4.01 ± 0.02 eV; energy change 0.66 ± 0.02 eV

* * *

CCC1(N=O)CN=CC1=C=O
* CCC1=CN=CC1=C=O.N=O, activation energy 1.68 ± 0.03 eV; energy change 0.78 ± 0.03 eV
* CCC1(N=O)C=NC=C1C=O, activation energy 3.32 ± 0.03 eV; energy change 0.12 ± 0.03 eV  ([1,5] hydrogen shift)
* CCC1(N=O)C=CN=C1.[C-]#[O+], activation energy 3.68 ± 0.04 eV; energy change 0.32 ± 0.03 eV  (loss of carbon monoxide)

* * *

OB(O)CC(O)=[OH+]
* OC1=[O+][B-](O)([OH2+])C1, activation energy 1.36 ± 0.02 eV; energy change 1.12 ± 0.02 eV
* O.[O+]#CCB(O)O, activation energy 2.20 ± 0.02 eV; energy change 0.70 ± 0.02 eV  (loss of water)
* C=C(O)[OH+]B(O)O, activation energy 2.44 ± 0.02 eV; energy change 1.11 ± 0.02 eV  ([1,3] shift of a group)
* OB(O)/C=C(/O)[OH2+], activation energy 3.60 ± 0.02 eV; energy change 1.70 ± 0.02 eV  ([1,3] hydrogen shift)

* * *

C=C(C)N1SCCC1(N)Cl
* C=C(C)N1SCCC1=[NH2+].[Cl-], activation energy 0.15 ± 0.03 eV; energy change 0.09 ± 0.03 eV  (dissociation)
* CC(C)=NSCCC(=N)Cl, activation energy 1.57 ± 0.03 eV; energy change -0.28 ± 0.03 eV
* C=C(C)NSCCC(=N)Cl, activation energy 2.38 ± 0.03 eV; energy change 0.05 ± 0.03 eV
* CC(C)(Cl)N1SCCC1=N, activation energy 2.45 ± 0.03 eV; energy change -0.44 ± 0.03 eV
* C=C(C)N1SCC=C1Cl.N, activation energy 3.15 ± 0.03 eV; energy change 0.89 ± 0.03 eV  (loss of ammonia)

* * *

CC1OCP1.CCN(N)OC
* CCN(N)P1COC1C.CO, activation energy 1.93 ± 0.09 eV; energy change -1.44 ± 0.03 eV